Loss of hydrogen fluoride, calculated (gas phase, electronic energies; relative to separate molecules; closed-shell steps only; from a machine-learned potential)

(barrier; kcal/mol)
- ON(F)/C(Cl)=C(/F)S → F.O/N=C(/Cl)C(F)=S: 17.1 ± 0.6
- C/C=C/[C@H](C)[C@@](O)(F)NC → C/C=C/C(C)/C(O)=N/C.F: 32.4 ± 0.7
- C=C(CC)OC(O)(F)C=N → C=C(CC)OC(=O)C=N.F: 36.4 ± 0.7
- CCN(C)C(F)Cl → CCN(C)[C]Cl.F: 39.4 ± 0.5
- CC1(F)COCN1 → C=C1COCN1.F: 40.0 ± 0.5
- C#CNC(F)P.N=CCC1CO1 → C#C/N=C/P.F.N=CCC1CO1: 40.4 ± 0.8
- C[C@H](N=O)[C@](C)(O)F → CC(=O)C(C)N=O.F: 45.5 ± 0.6
- CO[C@](C)(F)[C@@H](F)Cl → C=C(OC)C(F)Cl.F: 55.4 ± 0.6
- CO[C@H](C)[C@H]1[SiH2]OCC[C@@H]1F → COC(C)C1=CCCO[SiH2]1.F: 57.6 ± 0.8
- CC1=C(CC(C)F)CO1 → C/C=C/C1=C(C)OC1.F: 59.7 ± 0.6
- NC(S)SCCF → C=CSC(N)S.F: 62.8 ± 0.5
- C=C(C)CC(C)(F)CO → C=C(C)C/C(C)=C/O.F: 62.9 ± 0.6
- CCC(C)(F)N=S → C/C=C(/C)N=S.F: 63.2 ± 2.1
- CP(N)[Si@H](O)C[C@@H](F)Cl → CP(N)[SiH](O)/C=C/Cl.F: 64.0 ± 0.6
- C[C@H](F)[C@](C)(S)/C=C/S → C=CC(C)(S)/C=C/S.F: 64.5 ± 0.6
- N[C@H]1CO[SiH2][C@@]1(O)F → F.NC1CO[SiH]=C1O: 66.7 ± 0.6
- C[C@H](F)[C@H]1CN1C → C/C=C1/CN1C.F: 71.6 ± 0.5
- CC[C@H]1[C@H](Br)[C@]1(F)SS → CCC1C(Br)=C1SS.F: 72.8 ± 0.6
- C/N=C(/C)C(C)(F)CO → C=N/C(C)=C(\C)CO.F: 73.4 ± 0.7
- C/N=C(/C)C(C)(F)CO → CC1=NCC1(C)CO.F: 75.3 ± 0.7
- COC(C#CCF)OC → C=C=C=C(OC)OC.F: 76.1 ± 0.7